Isomers by computed energy, kcal/mol (gas phase, electronic energies; best shapes found; machine-learned potential, ±0.6 kcal/mol)

isomer,energy
C#C/C(NC)=C(/O)CC,0
C=C=C(NC)C1(O)CC1,15
C#C[C-]([NH+]=C)C(O)CC,29

isomer,energy
C=C1CC=C1N=C=S,0
C=C1C(C)=C1N=C=S,26
CC12CC1=C2N=C=S,46
C[C@]12C=C1[C@@]21N=C1S,88